Loss of water: 15 computed examples (gas phase, electronic energies; products apart; closed-shell steps only; machine-learned potential, ±0.6 kcal/mol)

(reaction energy, barrier; kcal/mol)
CS/C(=C/O)C(N)O → CS/C(C=O)=C\N.O: 2, 24
C[C@](N)(Cl)[C@@H](O)S → CC(N)(Cl)C=S.O: 18, 42
CC(=C=C(O)O)C#N → CC(=C=C=O)C#N.O: 8, 48
NSP1N[C@H](O)[C@](O)(Br)O1 → NSP1N=CC(O)(Br)O1.O: 13, 50
CNC(O)C(C)(C)NC → C/N=C/C(C)(C)NC.O: 11, 56
C=CC(O)N(C)OC(=O)O → C=CC1OC(=O)ON1C.O: 7, 57
OCNNC(O)O → C=NNC(O)O.O: 9, 58
CCC(N)(O)C(C)(Br)Br → C/C=C(\N)C(C)(Br)Br.O: 14, 58
N[C@H]1OC[C@H](O)[C@]1(F)NS → N[C@H]1OC[C@@H](F)/C1=[NH+]\[S-].O: 22, 62
C/C=C(\N)C(C)(O)S → C=C(S)/C(N)=C/C.O: 14, 65
CC[C@H](Br)[C@](C)(O)CC → C=C(CC)C(Br)CC.O: 15, 67
C=C(CC)C(C)(O)CCC → C=C(CC)C(=C)CCC.O: 12, 69
C[C@H](O)[C@H](C)OCN → C/C=C(\C)OCN.O: 14, 74
C[C@]1(O)C[C@H](N)OC(=O)[C@H]1F → CC1=C[C@H](N)OC(=O)[C@H]1F.O: 18, 76
OC1=C(F)CN1 → C=C(F)C#N.O: -20, 95